Computed reactant, transition state and product (electronic energies, gas phase; ±0.03 eV)

CC1=NCOB1O → Cc1[nH+]co[b-]1O ([1,2] hydrogen shift)

Reactant (Å):
C -1.156 -1.465 0.389
C -0.124 -0.425 0.107
N 1.103 -0.742 -0.126
C 1.857 0.470 -0.350
O 1.002 1.607 -0.249
B -0.245 1.147 0.032
O -1.292 1.992 0.187
H -2.032 -1.320 -0.243
H -0.755 -2.462 0.225
H -1.490 -1.388 1.426
H 2.302 0.448 -1.344
H 2.645 0.553 0.398
H -2.116 1.542 0.368

Transition state (Å), 2.64 eV above it:
C -1.035 -1.419 0.590
C -0.163 -0.326 0.065
N 1.109 -0.608 -0.321
C 1.760 0.584 -0.592
O 0.949 1.636 -0.529
B -0.325 1.165 -0.126
O -1.322 2.085 -0.001
H -1.998 -1.437 0.076
H -0.562 -2.388 0.441
H -1.242 -1.306 1.656
H 2.666 0.625 -1.171
H 2.008 -0.358 0.439
H -2.143 1.699 0.297

Product (Å), at 0.91 eV:
C -0.882 -1.335 0.845
C -0.148 -0.215 0.187
N 1.230 -0.314 0.016
C 1.749 0.745 -0.576
O 0.812 1.628 -0.854
B -0.449 1.114 -0.408
O -1.545 1.912 -0.624
H -1.940 -1.088 0.914
H -0.812 -2.274 0.287
H -0.535 -1.528 1.863
H 2.783 0.904 -0.814
H 1.791 -1.098 0.308
H -2.354 1.503 -0.321

Bond lengths, start to saddle to product (Å; atoms in order): C4–H12 1.09, 1.42, 2.04; N3–H12 2.08, 1.20, 1.01


C=C(N)C(=N\C)/C(C)=C(/C)Br → C=NC(/C(C)=C(/C)Br)=C(\C)N ([1,5] hydrogen shift)

Reactant (Å):
C 1.194 -1.749 1.736
C 1.063 -1.041 0.606
N 2.132 -0.497 -0.103
C -0.282 -0.624 0.100
N -1.297 -1.363 -0.107
C -1.224 -2.805 0.052
C -0.451 0.848 -0.117
C -0.670 1.616 1.154
C -0.401 1.403 -1.328
C -0.572 2.836 -1.710
Br -0.038 0.303 -2.851
H 0.322 -2.054 2.291
H 2.167 -2.006 2.131
H 3.027 -0.905 0.111
H 1.977 -0.405 -1.095
H -1.804 -3.255 -0.751
H -1.703 -3.081 0.992
H -0.209 -3.205 0.048
H -1.595 1.281 1.625
H -0.722 2.689 1.003
H 0.146 1.406 1.849
H 0.339 3.219 -2.167
H -1.373 2.933 -2.441
H -0.816 3.448 -0.846

Transition state (Å), 1.53 eV above it:
C 1.097 -2.390 1.049
C 0.911 -1.024 0.708
N 2.018 -0.213 0.479
C -0.348 -0.540 0.278
N -1.325 -1.346 -0.099
C -1.329 -2.643 0.309
C -0.475 0.898 -0.102
C -0.802 1.797 1.057
C -0.314 1.331 -1.356
C -0.483 2.714 -1.894
Br 0.207 0.099 -2.718
H 0.644 -2.772 1.954
H 2.104 -2.770 0.891
H 2.904 -0.676 0.592
H 1.976 0.362 -0.349
H -1.982 -3.286 -0.275
H -1.383 -2.839 1.376
H 0.030 -2.930 0.305
H -1.776 1.529 1.469
H -0.813 2.850 0.798
H -0.062 1.643 1.843
H 0.442 3.062 -2.354
H -1.252 2.719 -2.666
H -0.773 3.412 -1.114

Product (Å), at -0.02 eV:
C 1.154 -2.623 0.700
C 0.895 -1.168 0.458
N 2.041 -0.377 0.590
C -0.298 -0.637 0.110
N -1.509 -1.368 0.039
C -1.858 -2.058 1.049
C -0.466 0.793 -0.256
C -1.262 1.588 0.747
C -0.000 1.321 -1.394
C -0.104 2.731 -1.880
Br 0.914 0.218 -2.654
H 1.410 -2.811 1.743
H 2.007 -2.937 0.093
H 2.875 -0.829 0.247
H 1.947 0.543 0.186
H -2.768 -2.646 0.990
H -1.283 -2.082 1.977
H 0.303 -3.239 0.429
H -2.213 1.082 0.918
H -1.471 2.605 0.434
H -0.734 1.616 1.702
H 0.888 3.130 -2.093
H -0.675 2.767 -2.807
H -0.585 3.373 -1.149

Changing bonds at start, saddle and product (Å; atoms numbered as listed): C6–H18 1.09, 1.39, 2.54; C1–H18 2.63, 1.41, 1.09


COCCC(O)CNN → COCCC(O)C=N.N (loss of ammonia)

Reactant (Å):
C -2.832 1.171 1.687
O -2.629 0.452 0.494
C -1.313 -0.055 0.361
C -0.303 1.031 0.020
C 1.134 0.548 -0.067
O 1.937 1.728 -0.037
C 1.457 -0.244 -1.328
N 0.909 -1.591 -1.285
N 1.702 -2.407 -0.419
H -2.248 2.095 1.720
H -3.887 1.426 1.730
H -2.575 0.563 2.560
H -1.016 -0.561 1.290
H -1.355 -0.803 -0.424
H -0.586 1.508 -0.921
H -0.322 1.803 0.790
H 1.362 -0.082 0.798
H 2.858 1.462 -0.013
H 2.549 -0.259 -1.457
H 1.031 0.270 -2.192
H 0.895 -1.974 -2.222
H 1.117 -3.156 -0.079
H 2.481 -2.822 -0.920

Transition state (Å), 2.98 eV above it:
C -3.136 1.704 0.906
O -2.710 0.704 0.011
C -1.456 0.148 0.363
C -0.295 1.120 0.256
C 1.052 0.411 0.340
O 2.025 1.451 0.493
C 1.411 -0.453 -0.843
N 1.074 -1.869 -0.657
N 2.393 -2.518 -0.897
H -2.516 2.601 0.843
H -4.156 1.962 0.636
H -3.120 1.341 1.939
H -1.509 -0.266 1.379
H -1.311 -0.685 -0.326
H -0.352 1.647 -0.699
H -0.342 1.866 1.051
H 1.060 -0.229 1.232
H 2.808 1.107 0.054
H 2.852 -1.496 -0.923
H 1.008 -0.063 -1.782
H 0.471 -2.232 -1.387
H 2.651 -3.125 -0.121
H 2.466 -3.022 -1.782

Product (Å), at -0.79 eV:
C -3.635 1.381 0.586
O -2.878 0.542 -0.256
C -1.621 0.200 0.290
C -0.621 1.346 0.244
C 0.741 0.935 0.773
O 1.532 2.121 0.820
C 1.409 -0.080 -0.109
N 1.748 -1.220 0.337
N 3.125 -3.230 -1.756
H -3.183 2.369 0.700
H -4.611 1.496 0.126
H -3.756 0.935 1.577
H -1.744 -0.153 1.321
H -1.259 -0.640 -0.302
H -0.520 1.697 -0.784
H -0.965 2.187 0.846
H 0.643 0.495 1.770
H 2.387 1.888 1.190
H 4.065 -3.100 -2.105
H 1.592 0.247 -1.139
H 2.198 -1.777 -0.392
H 3.160 -4.008 -1.111
H 2.562 -3.528 -2.541

Changing bonds at start, saddle and product (Å; atoms numbered as listed): C7–H19 1.10, 1.78, 4.49; N8–N9 1.43, 1.49, 3.21; N9–H19 2.53, 1.12, 1.01